[R]C1CCCC1=O: computed barriers against R (gas phase, electronic energies; closed-shell steps only; lowest routes found; machine-learned potential)

R = isopropyl: CC(C)C1CCCC1=O → C=CC(C(=C)O)C(C)C

| R | barrier (kcal/mol) | reaction energy (kcal/mol) |
|---|---|---|
| trifluoromethoxy | 91 ± 2 | 27 ± 1 |
| cyano | 92 ± 2 | 28 ± 1 |
| methoxy | 92 ± 2 | 26 ± 1 |
| dimethylamino | 92 ± 2 | 28 ± 1 |
| bromo | 93 ± 2 | 28 ± 1 |
| fluoro | 93 ± 2 | 26 ± 1 |
| isopropyl | 93 ± 2 | 31 ± 1 |
| chloromethyl | 94 ± 2 | 30 ± 1 |
| difluoromethyl | 94 ± 2 | 30 ± 1 |
| fluoromethyl | 94 ± 2 | 30 ± 1 |
| ethyl | 94 ± 2 | 30 ± 1 |
| cyanomethyl | 95 ± 2 | 29 ± 1 |
| 4-pyridyl | 95 ± 2 | 29 ± 1 |
| tert-butyl | 98 ± 2 | 30 ± 1 |